Computed reactions and barriers (gas phase, no zero-point energy; reactants and products apart)

reactant: C1N[CH:3]([O:2][NH2:1])[SiH2:4]1
product: C(N[CH:3]=[O:2])[SiH2:4][NH2:1]
bonds: broken N1–O2, C3–Si4; formed N1–Si4
barrier: 137 ± 2 kJ/mol
reaction energy: -389 ± 2 kJ/mol

reactant: N[O:1][CH:2]1[SiH2]C[NH:3]1
product: C1[SiH2][CH:2]=[N:3]1.N[OH:1]
bonds: broken O1–C2, N3–H4; formed O1–H4
barrier: 207 ± 2 kJ/mol
reaction energy: +60 ± 2 kJ/mol

---

reactant: C=CC1(S)CCC(Br)=[C:1]=C1[OH:2]
product: C=CC1(S)CCC(Br)=[CH:1]C1=[O:2]
bonds: broken O2–H3; formed C1–H3
barrier: 95 ± 3 kJ/mol
reaction energy: -212 ± 3 kJ/mol

reactant: S[C:2]1(C=[CH2:1])CCC(Br)=C=[C:3]1[OH:4]
product: S/[C:2](=C\[CH3:1])CCC(Br)=C=[C:3]=[O:4]
bonds: broken C2–C3, O4–H5; formed C1–H5
barrier: 161 ± 3 kJ/mol
reaction energy: -68 ± 3 kJ/mol

reactant: C=CC1([SH:1])CCC(Br)=[C:2]=[C:3]1O
product: C=C[C@]12CCC(Br)=[CH:2][C@@:3]1(O)[S:1]2
bonds: broken S1–H4; formed S1–C3, C2–H4
barrier: 168 ± 3 kJ/mol
reaction energy: -179 ± 3 kJ/mol

reactant: OC1=[C:4]=C(Br)[CH2:3]CC1(S)[CH:2]=[CH2:1]
product: OC1=[C:4]2C(Br)=[CH:3]C[C@@]1(S)[C@H:2]2[CH3:1]
bonds: broken C3–H5; formed C1–H5, C2–C4
barrier: 207 ± 3 kJ/mol
reaction energy: +38 ± 3 kJ/mol

reactant: C=CC1(S)C[CH2:1][C:2]([Br:3])=C=C1O
product: C=CC1(S)C[CH:1]=[C:2]=C=C1O.[BrH:3]
bonds: broken C1–H4, C2–Br3; formed Br3–H4
barrier: 229 ± 3 kJ/mol
reaction energy: +192 ± 4 kJ/mol

reactant: C=C[C:1]1(S)[CH2:2]CC(Br)=C=[C:3]1O
product: C=C/[C:1](S)=[CH:2]\CC(Br)=C=[CH:3]O
bonds: broken C1–C3, C2–H4; formed C3–H4
barrier: 277 ± 3 kJ/mol
reaction energy: -9 ± 3 kJ/mol

---

reactant: CC(C)[C:3](C)=[O:4].O=c1o[cH:2]cc[cH:1]1
product: CC(C)[C@@:3]1(C)[C@@H:1]2C=C[C@@H:2](OC2=O)[O:4]1
bonds: formed C1–C3, C2–O4
barrier: 125 ± 2 kJ/mol
reaction energy: -36 ± 2 kJ/mol

reactant: CC(C)C(=O)[CH3:3].c1cc[c:2](=[O:1])oc1
product: CC(C)C(=O)[CH2:3][C:2]1([OH:1])C=CC=CO1
bonds: broken C3–H4; formed O1–H4, C2–C3
barrier: 254 ± 2 kJ/mol
reaction energy: +8 ± 2 kJ/mol

reactant: CC(=O)C(C)[CH3:3].O=c1cc[cH:1][cH:2]o1
product: CC(=O)[C@@H](C)[CH2:3][C@@H:2]1OC(=O)C=C[CH2:1]1
bonds: broken C3–H4; formed C1–H4, C2–C3
barrier: 370 ± 3 kJ/mol
reaction energy: -61 ± 2 kJ/mol